Addition: 15 computed examples (electronic energies, gas phase; relative to separate molecules; closed-shell steps only; from a machine-learned potential)

barrier, reaction energy in kJ/mol
C=[O+][O-].Clc1ccc(CBr)cc1 → OOCc1cc(Cl)ccc1CBr: 55 ± 4, -226 ± 4
CC(C)=C(S)Cl.N=C1C=CC1Br → CC(C)(C(=S)Cl)[C@H]1C[C@@H](Br)C1=N: 78 ± 4, -125 ± 4
C=C/C=C/OC.CC#CCBr → C=CC(COC)C(C)=C=CBr: 156 ± 3, -65 ± 3
C=COC.CS(=O)(=O)CBr → C=S(=O)(CBr)OC(C)OC: 198 ± 3, +106 ± 3
C=C(C)CBr.C=CC(=C)C → C=C(C)[C@H](Br)[C@H](C)C(=C)C: 206 ± 9, -89 ± 3
C=C/C=C/OC.COCBr → C/C=C\[C@H](OC)[C@H](Br)OC: 232 ± 3, -81 ± 3
C=CC(=C)C.FCBr → C/C=C(/C)CC(F)Br: 235 ± 9, -107 ± 2
NC(=O)CBr.Oc1ccccc1 → N=C(CBr)OC1C=CC=C(O)C1: 257 ± 4, +120 ± 4
C=CC(=C)C.Fc1ccc(CBr)cc1 → C=C=C(C)CC1(F)C=CC(CBr)=CC1: 257 ± 4, +83 ± 4
C=C/N=C(\C)N.CC1C=NC1 → C[C@H](N)/N=C/C[C@]1(C)C=NC1: 262 ± 9, -54 ± 3
BO.FC(F)(F)c1ccc(CBr)cc1 → BO[C@H]1C=C(CBr)C=C[C@@H]1C(F)(F)F: 275 ± 4, +79 ± 4
C=CC(=C)OC.OCBr → C=CC(COCBr)OC: 285 ± 3, -28 ± 3
C=CO.COCBr → CO[C@H](Br)[C@H](C)O: 318 ± 2, -118 ± 2
CBr.[N-]=[N+]=N → [N-]=[N+](N)CBr: 319 ± 2, +92 ± 2
C=C/C=C/OC.COCBr → CO/C=C/[C@H](C)[C@H](Br)OC: 351 ± 3, -100 ± 3